Lowest calculated barriers found (gas phase, electronic energies; reactants and products apart; closed-shell steps only; from a machine-learned potential)

Start: SC1(Cl)NCC[SiH2]1
1. Cl.S=C1NCC[SiH2]1; Ea = 11.7 ± 0.5 kcal/mol; energy change -0.5 ± 0.5 kcal/mol  (loss of hydrogen chloride)
2. Cl.SC1=NCC[SiH2]1; Ea = 15.8 ± 0.5 kcal/mol; energy change 8.7 ± 0.5 kcal/mol  (loss of hydrogen chloride)
3. [S-]C1(Cl)[NH2+]CC[SiH2]1; Ea = 31.3 ± 0.5 kcal/mol; energy change 16.9 ± 0.5 kcal/mol  ([1,3] hydrogen shift)
4. ClC1=NCC[SiH2]1.S; Ea = 44.6 ± 0.5 kcal/mol; energy change 13.8 ± 0.5 kcal/mol  (loss of hydrogen sulfide)
Start: CCO[C@H](CCl)[C@@H](C)C=S
1. C/C(C=S)=C\CCl.CCO; Ea = 50.5 ± 0.7 kcal/mol; energy change 10.4 ± 0.7 kcal/mol  (loss of ethanol)
2. C/C=C(\CCl)OCC.C=S; Ea = 53.7 ± 0.7 kcal/mol; energy change 24.6 ± 0.7 kcal/mol
3. CCOC(CCl)/C(C)=C/S; Ea = 63.6 ± 0.7 kcal/mol; energy change -2.4 ± 0.7 kcal/mol  ([1,3] hydrogen shift)
4. C=C(OCC)C(C)C=S.Cl; Ea = 63.7 ± 0.7 kcal/mol; energy change 11.2 ± 0.7 kcal/mol  (loss of hydrogen chloride)
Start: CS[C@@H]1[C@@H](C)CO[C@H]1CP
1. CS[C@@H](/C=C/P)[C@@H](C)CO; Ea = 63.8 ± 0.7 kcal/mol; energy change 11.1 ± 0.7 kcal/mol
2. CS/C(=C\CP)C(C)CO; Ea = 79.6 ± 0.7 kcal/mol; energy change 9.9 ± 0.7 kcal/mol
Start: C#CC(=C)[C@]12C[C@@H](O)[C@H]1N2
1. C#CC(=C)[C-]1CC(O)C=[NH+]1; Ea = 32.5 ± 2.1 kcal/mol; energy change -6.9 ± 0.7 kcal/mol  (ring opening)
2. C#CC(=C)C(=C)N/C=C/O; Ea = 43.1 ± 0.7 kcal/mol; energy change -12.7 ± 0.7 kcal/mol
3. C#CC(=C)C1=NCC(O)C1; Ea = 62.4 ± 0.7 kcal/mol; energy change -34.7 ± 0.7 kcal/mol
4. C#CC(=C)[C@@]1(C)N[C@@H]1C=O; Ea = 76.3 ± 0.7 kcal/mol; energy change -16.3 ± 0.7 kcal/mol
5. C#CC(=C)C1(CC=O)CN1; Ea = 76.4 ± 0.7 kcal/mol; energy change -11.1 ± 0.7 kcal/mol
Start: C=C1OC(C)=CC1(C)CC
1. C=C.Cc1cc(C)c(C)o1; Ea = 52.1 ± 0.4 kcal/mol; energy change 11.1 ± 0.4 kcal/mol  (loss of ethylene)
2. C=C.C=C1OC(C)C=C1C; Ea = 61.0 ± 0.4 kcal/mol; energy change 25.1 ± 0.4 kcal/mol  (loss of ethylene)
3. C=C=CC(C)(CC)C(C)=O; Ea = 83.1 ± 2.0 kcal/mol; energy change 18.1 ± 0.5 kcal/mol
4. C=C1O[C@]2(C)[C@H]1[C@]2(C)CC; Ea = 84.4 ± 0.4 kcal/mol; energy change 33.9 ± 0.4 kcal/mol
5. C=C=CC(C)(CC)C(=C)O; Ea = 86.8 ± 0.4 kcal/mol; energy change 31.2 ± 0.4 kcal/mol
6. C=C(CC)/C(C)=C\C(C)=O; Ea = 87.3 ± 0.5 kcal/mol; energy change 4.1 ± 0.4 kcal/mol
Start: C=C1[C@H]([SiH3])[C@H]1CO
1. C[C@@]12[SiH2][C@@H]1[C@H]2CO; Ea = 53.7 ± 0.5 kcal/mol; energy change 3.5 ± 0.5 kcal/mol
2. C=O.CC1=CC1[SiH3]; Ea = 56.4 ± 0.5 kcal/mol; energy change 35.0 ± 0.5 kcal/mol  (loss of formaldehyde)
3. C[C@@]12OC[C@@H]1[C@H]2[SiH3]; Ea = 72.5 ± 0.5 kcal/mol; energy change 1.9 ± 0.5 kcal/mol
4. C=C1C(=C)C1[SiH3].O; Ea = 76.1 ± 0.5 kcal/mol; energy change 19.7 ± 0.5 kcal/mol  (loss of water)
Start: C=NC(CO)C(=C)OC
1. C=N/C=C(/C)OC.C=O; Ea = 41.5 ± 0.6 kcal/mol; energy change 18.3 ± 0.6 kcal/mol  (loss of formaldehyde)
2. C=C(/C=N/C)OC.C=O; Ea = 48.6 ± 0.6 kcal/mol; energy change 20.6 ± 0.6 kcal/mol  (loss of formaldehyde)
3. C#N.CO/C(C)=C\CO; Ea = 49.5 ± 0.6 kcal/mol; energy change 5.1 ± 0.6 kcal/mol  (loss of hydrogen cyanide)
4. C=C(/C=N\C)OC.C=O; Ea = 57.0 ± 0.6 kcal/mol; energy change 21.6 ± 0.6 kcal/mol  (loss of formaldehyde)
5. COC1CCN=C1CO; Ea = 72.1 ± 0.6 kcal/mol; energy change -20.3 ± 0.6 kcal/mol
6. C=N[C@H]1COC[C@H]1OC; Ea = 88.6 ± 0.6 kcal/mol; energy change -0.1 ± 0.6 kcal/mol
7. C=N[C@H]1COC[C@@H]1OC; Ea = 89.3 ± 0.6 kcal/mol; energy change -1.2 ± 0.6 kcal/mol
Start: O=C1C2=C1C2Br.OC1=CN=C=C1
1. O=C=C1/C(=C2/C=C(O)C=N2)C1Br; Ea = 0.0 ± 2.2 kcal/mol; energy change -130.5 ± 2.2 kcal/mol
Start: C=NSC=O.N=C=NCC=N
1. CN(SC=O)C(=N)/N=C/C=N; Ea = 34.9 ± 0.8 kcal/mol; energy change -23.8 ± 0.8 kcal/mol  (addition)
2. N=C/C=N/C(=N)CNSC=O; Ea = 38.3 ± 0.8 kcal/mol; energy change -23.3 ± 0.8 kcal/mol  (addition)
3. C=NSCOC(=N)/N=C/C=N; Ea = 40.1 ± 0.8 kcal/mol; energy change -9.1 ± 0.8 kcal/mol  (addition)
Start: Cc1cc(O)n(N)c1
1. CC1=C[NH+](N)C([O-])=C1; Ea = 62.1 ± 0.6 kcal/mol; energy change 22.1 ± 0.6 kcal/mol  ([1,3] hydrogen shift)
2. CC1=CN(N)C(=O)C1; Ea = 62.5 ± 0.6 kcal/mol; energy change -9.7 ± 0.6 kcal/mol  ([1,3] hydrogen shift)
3. C/C(C=C=O)=C/NN; Ea = 86.0 ± 0.6 kcal/mol; energy change 25.7 ± 0.6 kcal/mol
4. CC1C=C(O)[N+](=N)[CH-]1; Ea = 94.9 ± 0.6 kcal/mol; energy change 23.3 ± 0.6 kcal/mol  ([1,4] hydrogen shift)
Start: C=C(C)OC=N
1. C#N.CC(C)=O; Ea = 35.3 ± 0.4 kcal/mol; energy change -4.3 ± 0.4 kcal/mol  (loss of hydrogen cyanide)
2. C=C(C)NC=O; Ea = 47.5 ± 0.4 kcal/mol; energy change -18.5 ± 0.4 kcal/mol  ([1,3] shift of a group)
3. C#CC.NC=O; Ea = 52.0 ± 0.4 kcal/mol; energy change 15.2 ± 0.4 kcal/mol
4. C=C=C.NC=O; Ea = 56.0 ± 0.4 kcal/mol; energy change 16.6 ± 0.4 kcal/mol
5. C=C1CC(N)O1; Ea = 61.8 ± 0.4 kcal/mol; energy change 5.7 ± 0.4 kcal/mol
6. CC(=O)CC=N; Ea = 67.5 ± 0.5 kcal/mol; energy change -11.6 ± 0.4 kcal/mol  ([1,3] shift of a group)
Start: N=C1CC2(CN2N)C(F)=C1F
1. N=NCC1=C(F)C(F)C(=N)C1; Ea = 45.0 ± 0.8 kcal/mol; energy change -14.8 ± 0.8 kcal/mol
2. N=NCC1CC(=N)C(F)=C1F; Ea = 61.6 ± 2.1 kcal/mol; energy change -15.6 ± 0.8 kcal/mol
3. N=C1C[C@]23CN2N[C@]3(F)[C@H]1F; Ea = 70.1 ± 0.8 kcal/mol; energy change 8.2 ± 0.8 kcal/mol
4. NC1=C(F)[C@]2(F)NN3C[C@]32C1; Ea = 79.8 ± 0.8 kcal/mol; energy change 1.4 ± 0.8 kcal/mol